Computed reactions and their energies (electronic energies, gas phase; products apart; closed-shell steps only; from a machine-learned potential)

CC1=[N+:3]([BH-:2](C(C)(C)C)[CH3:1])[CH:4]1CS → C/C(=[N:3]/[BH:2]C(C)(C)C)[CH:4](CS)[CH3:1] (rearrangement): broken C1-B2, N3-C4; formed C1-C4; ΔE = -50.5 ± 0.8 kcal/mol

C[C:2]1([CH3:3])OCC[O:1]1 → C[C:2](OCC[OH:1])=[CH2:3] (rearrangement): broken O1-C2, C3-H4; formed O1-H4; ΔE = 13.0 ± 0.3 kcal/mol

C[C:3]1(C)[O:2][CH2:1][CH2:5][O:4]1 → C[C:3](C)=[O:2].[CH3:1][CH:5]=[O:4] (loss of acetaldehyde): broken C1-O2, C3-O4, C5-H6; formed C1-H6; ΔE = 5.6 ± 0.3 kcal/mol

C[C:2]1(C)[O:1]C[CH2:4][O:3]1 → C1[O:1][CH2:4]1.C[C:2](C)=[O:3] (loss of acetone): broken O1-C2, O3-C4; formed O1-C4; ΔE = 32.0 ± 0.3 kcal/mol

C1CO[C:2]([CH3:1])([CH3:3])O1 → C1CO[CH:2]([CH2:3][CH3:1])O1 (rearrangement): broken C1-C2, C3-H4; formed C1-C3, C2-H4; ΔE = 4.6 ± 0.3 kcal/mol

CC(C)(C)[NH:1][CH:2](F)[F:3] → CC(C)(C)/[N:1]=[CH:2]\F.[FH:3] (loss of hydrogen fluoride): broken N1-H4, C2-F3; formed F3-H4; ΔE = 15.0 ± 0.6 kcal/mol

CC(C)(C)[NH:1][CH:2](F)[F:3] → CC(C)(C)/[N:1]=[CH:2]/F.[FH:3] (loss of hydrogen fluoride): broken N1-H4, C2-F3; formed F3-H4; ΔE = 16.3 ± 0.6 kcal/mol

C[C:1](C)([CH3:2])[NH:3]C(F)F → C[C:1](C)=[CH2:2].FC(F)[NH2:3] (fragmentation): broken C1-N3, C2-H4; formed N3-H4; ΔE = 17.4 ± 0.6 kcal/mol

C[C:1](C)(C)[NH:2][CH:3](F)[F:4] → C[C:1](C)(C)[F:4].F[CH:3]=[NH:2] (fragmentation): broken C1-N2, C3-F4; formed C1-F4; ΔE = 15.2 ± 0.6 kcal/mol

C[C:1](C)([CH3:2])[NH:3]C(F)F → C[C:1](C)=[N:3]C(F)F.[CH4:2] (loss of methane): broken C1-C2, N3-H4; formed C2-H4; ΔE = 16.3 ± 0.6 kcal/mol

CC1(c2ccc([NH2:2])[cH:1]c2)OCCO1 → CC1(C2=C[CH2:1]C(=[NH:2])C=C2)OCCO1 (hydrogen shift): broken N2-H3; formed C1-H3; ΔE = 27.1 ± 0.9 kcal/mol

C[C:3]1(c2ccc(N)cc2)[O:2][CH2:1][CH2:5][O:4]1 → C[C:3](c1ccc(N)cc1)=[O:4].[CH:1](=[O:2])[CH3:5] (loss of acetaldehyde): broken C1-H6, O2-C3, O4-C5; formed C5-H6; ΔE = 2.5 ± 0.9 kcal/mol